Calculated reactions, lowest barriers found (gas phase, electronic energies; relative to separate molecules; products apart, ions in contact; closed-shell steps only)

reaction, barrier, reaction energy (kcal/mol)
C/C=C\[C@H]1C[C@H](CO)O1 -> C=C/C=C/CC(O)CO | 56 ± 1 | -10 ± 1
C/C=C\[C@H]1C[C@H](CO)O1 -> C=C/C=C\C.O=CCO | 57 ± 2 | 5 ± 1
C/C=C\[C@H]1C[C@H](CO)O1 -> C/C=C\C=O.C=CCO | 59 ± 1 | 8 ± 1
C/C=C\[C@H]1C[C@H](CO)O1 -> C=C/C=C/OC(C)CO | 67 ± 1 | -5 ± 1
C/C=C\[C@H]1C[C@H](CO)O1 -> C/C=C\[C@H]1CC[C@@H](O)O1 | 81 ± 1 | -25 ± 1
O=C/C=C\S.c1c[nH]cn1 -> O=C/C=C\[S-].c1c[nH+]c[nH]1 | 4 ± 1 | 0 ± 1
O=C/C=C\S.c1c[nH]cn1 -> O=C[C@H]1[C@@H](S)[C@@H]2N=C[C@H]1N2 | 23 ± 1 | 3 ± 1
O=C/C=C\S.c1c[nH]cn1 -> O=CC[C@H](S)[C@@H]1C=NC=N1 | 50 ± 1 | -4 ± 1
O=C/C=C\S.c1c[nH]cn1 -> O=C(/C=C\S)C1N=CCN1 | 53 ± 1 | -1 ± 1
O=C/C=C\S.c1c[nH]cn1 -> O=C/C=C(\S)C1N=CCN1 | 59 ± 1 | 4 ± 1
O=C/C=C\[N+](=O)[O-].P -> O=C/C=C\N(O)OP | 33 ± 2 | -13 ± 1
Br.CP(C)/C=C\C=O -> CP(C)/C=C\C(O)Br | 16 ± 1 | -12 ± 1
Br.CP(C)/C=C\C=O -> CP(C)(Br)=CCC=O | 25 ± 1 | -15 ± 1
Br.CP(C)/C=C\C=O -> CP(C)C(Br)/C=C/O | 26 ± 1 | -11 ± 1
Br.CP(C)/C=C\C=O -> CP(C)CC(Br)C=O | 37 ± 1 | -18 ± 1
B.NCCCO -> BC(N)CCO.[H][H] | 19 ± 1 | 8 ± 1
C=C1C=CON1.C[C@H](Cl)[C@@H]1C=N1 -> C=C1NOC[C@@H]1N1C=C1[C@H](C)Cl | 50 ± 1 | 20 ± 1
O=C/C=C/C(F)(F)F.O=CO -> O[C@H]1OC=C[C@H](C(F)(F)F)O1 | 31 ± 1 | -4 ± 1
O=C/C=C/C(F)(F)F.O=CO -> O[C@H]1OC=C[C@@H](C(F)(F)F)O1 | 31 ± 1 | -3 ± 1
O=C/C=C/C(F)(F)F.O=CO -> O=CCC(OC=O)C(F)(F)F | 35 ± 1 | -14 ± 1
O=C/C=C/C(F)(F)F.O=CO -> O=C(O)C(/C=C\O)C(F)(F)F | 45 ± 1 | -19 ± 1
O=C/C=C/C(F)(F)F.O=CO -> O=C(O)O/C=C\CC(F)(F)F | 48 ± 1 | -25 ± 1
O=C/C=C/C(F)(F)F.O=CO -> OC(O)OC=C=CC(F)(F)F | 50 ± 1 | 23 ± 1
O=C/C=C/C(F)(F)F.O=CO -> O=C(/C=C/C(F)(F)F)OCO | 57 ± 1 | -14 ± 1
C1=CCC=C1.O=C/C=C\C=O -> O=C[C@H]1[C@@H](C=O)[C@@H]2C=C[C@H]1C2 | 10 ± 1 | -27 ± 1
C1=CCC=C1.O=C/C=C\C=O -> O=C/C=C\[C@H]1O[C@@H]2C=C[C@H]1C2 | 19 ± 1 | -11 ± 1
C1=CCC=C1.O=C/C=C\C=O -> O=C/C=C\COC1C=CC=C1 | 45 ± 1 | 0 ± 1
C1=CCC=C1.O=C/C=C\C=O -> O=C/C=C\[C@H](O)[C@@H]1C=C=CC1 | 83 ± 1 | 49 ± 2
N.O=C/C=C/C1CCC1 -> NC(/C=C\O)C1CCC1 | 20 ± 1 | -8 ± 1
C#N.O=C/C=C/[SiH3] -> [SiH3]C1C=COC=N1 | 29 ± 1 | -13 ± 1
C#N.O=C/C=C/[SiH3] -> N#CC([SiH3])/C=C\O | 33 ± 1 | -20 ± 1
C#N.O=C/C=C/[SiH3] -> C=NC(C=O)C=[SiH2] | 46 ± 1 | 20 ± 1
C#N.O=C/C=C/[SiH3] -> N=CC([SiH3])C=C=O | 47 ± 1 | -6 ± 1
C#N.O=C/C=C/[SiH3] -> N=CC(C=O)C=[SiH2] | 48 ± 1 | 13 ± 1
C#N.O=C/C=C/[SiH3] -> C=NC([SiH3])C=C=O | 49 ± 1 | 2 ± 1
C=C(NC)NC.O=C=C/C=N/O -> C/N=C(/C)NC.O=C=C/C=N/O | 19 ± 1 | -7 ± 1
C=C(NC)NC.O=C=C/C=N/O -> CN/C(C)=[NH+]/C.[O-]C#C/C=N/O | 19 ± 1 | 0 ± 1
C=C(NC)NC.O=C=C/C=N/O -> C=C(NC)N(C)C(=O)C/C=N/O | 35 ± 1 | -34 ± 1
C=COC.O=C/C=C/[SiH3] -> CO[C@H]1C[C@@H]([SiH3])C=CO1 | 24 ± 1 | -30 ± 1
C=COC.O=C/C=C/[SiH3] -> CO/C=C/C([SiH3])/C=C\O | 34 ± 1 | -14 ± 1
C=COC.O=C/C=C/[SiH3] -> C=C(OC)C([SiH3])/C=C\O | 42 ± 1 | -17 ± 1
C=COC.O=C/C=C/[SiH3] -> COCCC([SiH3])C=C=O | 45 ± 1 | -17 ± 1
C=COC.O=C/C=C/[SiH3] -> CO[C@H](C)[C@H]([SiH3])C=C=O | 47 ± 1 | -20 ± 1